Easiest reactions found, calculated (gas phase, no zero-point energy; ±2 kJ/mol)

Start: N#CON(S)C(=O)F
1. O=C=N[SH+]/N=C(\[O-])F; Ea = 23 kJ/mol, ΔE -182 kJ/mol

---

Start: C/N=C(/S)OB1NC1F
1. CNC(=S)OB1NC1F; Ea = 122 kJ/mol, ΔE -69 kJ/mol

---

Start: N=C1C=C(N)CN1
1. NC1=CC(N)=NC1; Ea = 211 kJ/mol, ΔE -10 kJ/mol
2. N=C1CNC(=N)C1; Ea = 315 kJ/mol, ΔE 15 kJ/mol
3. N=C1CC2(N)CN12; Ea = 361 kJ/mol, ΔE 173 kJ/mol
4. C=NC(=N)/C=C/N; Ea = 368 kJ/mol, ΔE 95 kJ/mol
5. Nc1c[nH]c(N)c1; Ea = 368 kJ/mol, ΔE 3 kJ/mol
6. C=C(N)CNC#N; Ea = 441 kJ/mol, ΔE 73 kJ/mol